Calculated reaction energies (gas phase, no zero-point energy; products apart; closed-shell steps only; machine-learned potential)

**CCCC#CC(Br)Br**
  CCCC(Br)=C=CBr   ΔE = -13 ± 2 kJ/mol  ([1,3] shift of a group)
  Br.CCC=C=C=CBr   ΔE = 94 ± 3 kJ/mol  (loss of hydrogen bromide)
  C=C.C=C=CC(Br)Br   ΔE = 106 ± 2 kJ/mol  (loss of ethylene)

---

**CCC1[SiH2]ON=C1O**
  CCC1[SiH2]ONC1=O   ΔE = -19 ± 2 kJ/mol  ([1,3] hydrogen shift)
  C=C.OC1=C[SiH2]ON1   ΔE = 148 ± 2 kJ/mol  (loss of ethylene)
  CCC[SiH2]ON=C=O   ΔE = 49 ± 2 kJ/mol

---

**O=C1CC(CBr)N1**
  C=CCBr.N=C=O   ΔE = 51 ± 2 kJ/mol  (retro-[2+2] cycloaddition)
  C=C([O-])/[NH+]=C\CBr   ΔE = 186 ± 2 kJ/mol  (ring opening)
  C=C=O.N=CCBr   ΔE = 150 ± 2 kJ/mol  (retro-[2+2] cycloaddition)
  OC1=NC(CBr)C1   ΔE = 67 ± 2 kJ/mol  ([1,3] hydrogen shift)
  Br.C=C1CC(=O)N1   ΔE = 81 ± 2 kJ/mol  (loss of hydrogen bromide)
  OC1=CC(CBr)N1   ΔE = 131 ± 2 kJ/mol  ([1,3] hydrogen shift)
  CC(CBr)N=C=O   ΔE = -34 ± 2 kJ/mol

---

**SB1OCN2CC1S2**
  S=[N+]1CC=[B-](S)OC1   ΔE = 112 ± 9 kJ/mol  (ring opening)

---

**CCC(=C=O)OCCN**
  C=CN.CCC(=O)C=O   ΔE = -39 ± 3 kJ/mol
  CCC#CO.NCC=O   ΔE = 107 ± 3 kJ/mol
  CCC1=C(O)C(CN)O1   ΔE = 4 ± 3 kJ/mol
  C=C.NCCOC#CO   ΔE = 246 ± 3 kJ/mol  (loss of ethylene)
  C=C(OCCN)C(C)=O   ΔE = -75 ± 3 kJ/mol  ([1,3] shift of a group)
  C=N.CCC(=C=O)OC   ΔE = 103 ± 3 kJ/mol

---

**CCN(C)C(=O)CCO**
  C=C(O)N(C)CC.C=O   ΔE = 192 ± 3 kJ/mol  (loss of formaldehyde)
  CCN(C)C1(O)CCO1   ΔE = 122 ± 3 kJ/mol
  C=CC(=O)N(C)CC.O   ΔE = 67 ± 3 kJ/mol  (loss of water)
  C/N=C(/O)CCO.C=C   ΔE = 155 ± 3 kJ/mol  (loss of ethylene)
  C=C.CNC(=O)CCO   ΔE = 87 ± 3 kJ/mol  (loss of ethylene)
  C=O.CCN(C)C(C)=O   ΔE = 91 ± 3 kJ/mol  (loss of formaldehyde)

---

**C[C@@H]1C=C=C[C@@H](NO)C1**
  CC1CC2C=[C-]C1[NH+]2O   ΔE = 87 ± 3 kJ/mol  (ring closure (ring of 5))
  C#C/C=C\NO.C=CC   ΔE = 54 ± 3 kJ/mol  (retro-[4+2] cycloaddition)
  CC1C=C=CC(=N)C1.O   ΔE = -128 ± 3 kJ/mol  (loss of water)

---

**CC1=CCCSC1(C)O**
  CC(=O)/C(C)=C\CCS   ΔE = 29 ± 3 kJ/mol
  CC1=C(C)C(O)CCS1   ΔE = 0 ± 3 kJ/mol  ([1,3] shift of a group)
  C/C(O)=C(C)/C=C\CS   ΔE = 64 ± 3 kJ/mol
  C/C(=C/CC=S)C(C)O   ΔE = 92 ± 3 kJ/mol
  C.CC1=CCCSC1=O   ΔE = 2 ± 3 kJ/mol  (loss of methane)